Computed activation energies (gas phase, electronic energies; closed-shell steps only)

{"reactant": "CN(C)N(CCl)C(=O)O", "reactions_kj_mol": [{"product": "CN(C)NCCl.O=C=O", "barrier": 186, "error": 3, "type": "loss of carbon dioxide"}, {"product": "C=NC.OC(O)=NCCl", "barrier": 243, "error": 3}, {"product": "C[NH+](C)N([CH-]Cl)C(=O)O", "barrier": 255, "error": 3, "type": "[1,3] hydrogen shift"}, {"product": "C=NC.O=C(O)NCCl", "barrier": 330, "error": 3}, {"product": "CN(C)/N=C(\\O)OCCl", "barrier": 335, "error": 3, "type": "[1,3] shift of a group"}, {"product": "CNCO/C(O)=N/CCl", "barrier": 346, "error": 3}]}

{"reactant": "CC(=O)CN(C(=O)O)c1ccncc1", "reactions_kj_mol": [{"product": "CC(=O)C/N=C1\\C=CN=CC1.O=C=O", "barrier": 184, "error": 4, "type": "loss of carbon dioxide"}, {"product": "CC(=O)CNc1ccncc1.O=C=O", "barrier": 188, "error": 4, "type": "loss of carbon dioxide"}]}

{"reactant": "CO/N=C(/C)NO", "reactions_kj_mol": [{"product": "C/C(=N/O)N(C)O", "barrier": 276, "error": 9}, {"product": "C=C(NO)NOC", "barrier": 279, "error": 2, "type": "[1,3] hydrogen shift"}]}

{"reactant": "O=C1CNC/C1=N/O", "reactions_kj_mol": [{"product": "O=NC1=C(O)CNC1", "barrier": 62, "error": 2, "type": "[1,5] hydrogen shift"}]}

{"reactant": "CC1(O)CCOON1", "reactions_kj_mol": [{"product": "CC1(O)CCO[NH+]1[O-]", "barrier": 66, "error": 9, "type": "[1,2] shift of a group"}, {"product": "CC(=O)CCOON", "barrier": 209, "error": 2}, {"product": "C=CC(C)(O)NOO", "barrier": 346, "error": 2}]}

{"reactant": "COC/[NH+]=C\\C(F)(F)F", "reactions_kj_mol": [{"product": "C[OH+]C/N=C\\C(F)(F)F", "barrier": 114, "error": 3, "type": "[1,3] hydrogen shift"}, {"product": "C=O.C=[NH+]CC(F)(F)F", "barrier": 114, "error": 3, "type": "loss of formaldehyde"}, {"product": "C.O=C/[NH+]=C\\C(F)(F)F", "barrier": 399, "error": 9, "type": "loss of methane"}]}